Ring opening, calculated (electronic energies, gas phase; machine-learned potential)

reaction energy, barrier in kJ/mol
C[C@H]1[C@@H]2C=C[C@H]12 → CC1C=CC=C1: -189 ± 1, 120 ± 9
O=CC1=COCC=C1 → C=CC=C(C=O)C=O: 25 ± 1, 103 ± 1
C=NP1C(CC)=CC1C → C=N/P=C(/C=C\C)CC: 15 ± 3, 114 ± 3
CC(=O)[C@]([SiH3])(Br)[C@@]1(C)NCS1 → C=[NH+][C@@](C)([S-])[C@@]([SiH3])(Br)C(C)=O: 62 ± 3, 142 ± 3
CC#C[C@H]1[C@@H]2C=C[C@H]12 → CC#CC1C=CC=C1: -182 ± 1, 126 ± 9
F[C@H]1N[C@H]1/C=C/Cl → F/C=[NH+]\[CH-]/C=C/Cl: 85 ± 2, 170 ± 2
C[C@H](Cl)C#C[C@]1(N)NS1 → CC(Cl)C#C/C(N)=[NH+]\[S-]: -28 ± 3, 81 ± 3
C#C[C@H]1[C@@H]2C=C[C@H]12 → C#CC1C=CC=C1: -183 ± 1, 126 ± 9
O=[N+]([O-])[C@H]1[C@H]2C=C[C@H]21 → O=[N+]([O-])C1C=CC=C1: -189 ± 2, 97 ± 9
CC1=C2CN[C@H]2[C@H]1CO → C/C(=C/CO)C1=CNC1: -122 ± 3, 125 ± 3
C1=C[C@@H]2[C@H]1[C@H]2c1ccco1 → C1=CC(c2ccco2)C=C1: -189 ± 2, 125 ± 9
NC[C@@H]1[C@H]2C=C[C@H]21 → NCC1C=CC=C1: -193 ± 2, 123 ± 9
FC(F)(F)c1ccc([C@@H]2[C@H]3C=C[C@H]32)cc1 → FC(F)(F)c1ccc(C2C=CC=C2)cc1: -188 ± 4, 124 ± 10
CC(=O)[C@@H]1[C@H]2C=C[C@H]21 → CC(=O)C1C=CC=C1: -189 ± 1, 127 ± 9
NC(N)C1=CCC1 → C=CC(=C)C(N)N: -38 ± 2, 155 ± 2
N#CC(=O)OC1C=CN1O → N#CC(=O)O/C=C/C=N\O: -94 ± 3, 167 ± 3
Clc1ccc([C@@H]2[C@H]3C=C[C@H]32)cc1 → Clc1ccc(C2C=CC=C2)cc1: -188 ± 4, 124 ± 10
CC(=O)O[C@@H]1[C@H]2C=C[C@H]21 → CC(=O)OC1C=CC=C1: -184 ± 2, 117 ± 9
CC(=O)N[C@@H]1[C@H]2C=C[C@H]21 → CC(=O)NC1C=CC=C1: -189 ± 3, 120 ± 9
CS[C@](F)(Cl)[C@H]1CC=N1 → C=C/N=C/C(F)(Cl)SC: -12 ± 3, 149 ± 3
C[C@H]1N[C@@]1(O)C[SiH3] → C[CH-]/[NH+]=C(/O)C[SiH3]: 117 ± 2, 190 ± 2
O=C(O)[C@H]1[C@H]2C=C[C@H]21 → O=C(O)C1C=CC=C1: -195 ± 1, 115 ± 9
C=C[C@H](F)[C@@]1([C@H](F)Cl)C=CO1 → C=C[C@H](F)/C(=C/C=O)[C@H](F)Cl: -90 ± 3, 128 ± 3
COC[C@H]1[C@H]2C=C[C@H]21 → COCC1C=CC=C1: -198 ± 1, 113 ± 9